[R]C=N with hydroxide (hydrogen transfer between molecules): calculated barriers against R (gas phase, no zero-point energy; relative to the pair in contact; products in contact; lowest routes found; from a machine-learned potential)

R = ethynyl: C#CC=N.[OH-] → O.[CH-]=C=C=N

| R | barrier (eV) | reaction energy (eV) |
|---|---|---|
| ethynyl | 0.05 ± 0.02 | -0.15 ± 0.02 |
| propynyl | 0.08 ± 0.02 | -0.07 ± 0.02 |
| methylsulfonyl | 0.10 ± 0.02 | -0.31 ± 0.02 |
| methylthio | 0.18 ± 0.02 | 0.01 ± 0.02 |
| 4-cyanophenyl | 0.37 ± 0.03 | 0.12 ± 0.03 |
| isopropyl | 0.48 ± 0.02 | 0.43 ± 0.02 |